Hydrogen transfer between molecules, calculated barrier and reaction energy (gas phase, no zero-point energy; relative to separate molecules; products in contact; machine-learned potential)

barrier, reaction energy in eV
C1=NCSN=N1.O=C=C(Br)C=O>>O=C/C(Br)=C\[O-].c1nc[s+]nn1  1.98 ± 0.09  1.10 ± 0.09
O=C(O)CC(=O)Cl.[CH2-][S+](C)C>>C[S+](C)C.O=C([O-])CC(=O)Cl  -0.50 ± 0.03  -1.31 ± 0.03
C#CN1CCN1.C=N/N=C/O>>C=C=[N+]1CCN1.C=N/N=C/[O-]  0.79 ± 0.03  0.17 ± 0.03
CPC1=C(C)S1.O/C=C(\O)CCl>>CPC1=[S+]C1C.[O-]/C=C(\O)CCl  1.25 ± 0.10  0.59 ± 0.09
CN(N)CBr.FCC#CN=S>>C[N+](=N)CBr.FCC=C=N[S-]  0.94 ± 0.10  -0.27 ± 0.09
CC(C)(C)CS.[CH2-][S+](C)C>>CC(C)(C)C[S-].C[S+](C)C  0.06 ± 0.03  -0.52 ± 0.03